Calculated reactions and barriers (electronic energies, gas phase; products apart; from a machine-learned potential, ±2 kJ/mol)

CCCC(=[CH2:1])[O:2][SiH3:3] → CCCC([CH2:1][SiH3:3])=[O:2] ([1,3] shift of a group): broken O2–Si3; formed C1–Si3; activation energy 164 kJ/mol   ΔE 37 kJ/mol

[SiH3]OC(=[CH2:1])[CH2:2][CH2:3][CH3:4] → [CH2:3]=[CH2:4].[SiH3]OC([CH3:1])=[CH2:2] (loss of ethylene): broken C2–C3, C4–H5; formed C1–H5; activation energy 253 kJ/mol   ΔE 106 kJ/mol

CCC[C:2](=[CH2:1])[O:3][SiH3] → CCC[C:2]#[CH:1].[SiH3][OH:3] (fragmentation): broken C1–H4, C2–O3; formed O3–H4; activation energy 345 kJ/mol   ΔE 128 kJ/mol

C=[C:1](CCC)[O:2][SiH3:3] → C=[CH:1]CCC.[O:2]=[SiH2:3] (fragmentation): broken C1–O2, Si3–H4; formed C1–H4; activation energy 347 kJ/mol   ΔE 134 kJ/mol

C=[C:1]([CH2:2]CC)[O:3][SiH3] → C=[C:1]=[CH:2]CC.[SiH3][OH:3] (fragmentation): broken C1–O3, C2–H4; formed O3–H4; activation energy 350 kJ/mol   ΔE 126 kJ/mol